Easiest reactions found, calculated (gas phase, no zero-point energy; products apart; closed-shell steps only; from a machine-learned potential, ±0.4 kcal/mol)

Start: COCC(CO)COC(C)=O
→ C=C(CO)COC.CC(=O)O: energy change 15.0 kcal/mol, activation energy 55.4 kcal/mol  (loss of acetic acid)
→ C=C(O)OCC(CO)COC: energy change 25.3 kcal/mol, activation energy 74.7 kcal/mol  ([1,3] hydrogen shift)
→ CC=O.COCC(C=O)CO: energy change 29.7 kcal/mol, activation energy 81.7 kcal/mol  (loss of acetaldehyde)
→ CO[C@H]1O[C@H](C)OC[C@@H]1CO: energy change 8.0 kcal/mol, activation energy 85.4 kcal/mol
→ C=O.COCCCOC(C)=O: energy change 19.9 kcal/mol, activation energy 96.1 kcal/mol  (loss of formaldehyde)